[1,3] shift of a group: 15 computed examples (gas phase, electronic energies; closed-shell steps only)

reaction energy, barrier in kcal/mol
CN(O)C(=N)F → CN/C(F)=N/O: -0.5 ± 0.4, 77.8 ± 0.4
CN(C)CCOC=N → CN(C)CCNC=O: -18.4 ± 0.6, 56.1 ± 0.6
C/C=C(/SC)C(C)(C)C → CC(C)C(=S)C(C)(C)C: -9.2 ± 0.6, 76.3 ± 2.1
C=[N+](C)COC → C=NC[O+](C)C: 28.9 ± 0.4, 68.3 ± 0.5
O=C(Cl)[C@]12C[C@H]1[C@H]2F → F[C@H]1OC(Cl)=C2C[C@@H]21: 29.8 ± 0.6, 50.9 ± 0.6
C=C1CCC(NO)=C1C → C=C1CCC(=N)C1(C)O: -33.8 ± 0.7, 40.8 ± 2.1
COC1=C(O)SCC1 → COC1(C(O)=S)CC1: 7.2 ± 0.6, 56.3 ± 2.1
S=C1CC1(S)Cl → C=C1SC1(S)Cl: -8.0 ± 0.4, 22.0 ± 0.5
CNC(C)=C=C(C)F → CC#CC(C)(F)NC: -2.2 ± 0.6, 40.8 ± 0.6
CC(N)C(=S)ON → CC(N)C(=O)SN: -38.0 ± 0.5, 40.8 ± 2.1
N/C=C(\NO)C(=O)F → N=C(C(=O)F)C(N)O: -26.9 ± 0.6, 36.1 ± 0.6
COC1=C(O)SCC1 → CC1(O)SCCC1=O: -25.9 ± 0.6, 46.0 ± 2.1
CCN(C)C(=O)S → CC/N=C(\S)OC: 19.8 ± 0.5, 73.9 ± 0.5
O/C=C(\Br)N1CC1 → OC1CCN=C1Br: -35.9 ± 0.5, 39.6 ± 2.1
COc1[nH]oc(=O)c1C → CC1(C)C(=O)NOC1=O: -22.2 ± 0.6, 62.2 ± 2.1